Isomers, calculated energies in kJ/mol (electronic energies, gas phase; best shapes found; machine-learned potential)

isomer,energy
C=C=CC(=P)SSC,0
C=C=C=C(P)SSC,43 ± 2
C=C=[C-]C(=P)[SH+]SC,272 ± 3

---

isomer,energy
N=C(CCF)CCCO,0
N/C(=C\CF)CCCO,3 ± 3
N/C(=C/CCO)CCF,15 ± 3

---

isomer,energy
CC1CC=NC(C)(C)S1,0
CC1(C)N[C@@H]2C[C@]2(C)S1,68 ± 3
C[C@H]1CS[C@@]2(C)C[C@H]2N1,80 ± 3
CC(C)=N[C@@H]1C[C@]1(C)S,105 ± 3
CC(C)=[S+][C-](C)CC=N,229 ± 3

---

isomer,energy
O=C1C(=S)OCC=C1O,0
C=CC1(O)SC(=O)C1=O,14 ± 3
O=C1CCOC(=S)C1=O,18 ± 3
O=C1[C@@H]2COC(=S)[C@]12O,114 ± 3
O=C1C(=[OH+])C=COC1[S-],159 ± 9

---

isomer,energy
N=CC(Cl)(Cl)CO,0
NC1OCC1(Cl)Cl,34 ± 2
N[C@@H](Cl)[C@]1(Cl)CO1,46 ± 2

---

isomer,energy
C#C[C@@H]1OC(C=N)=N[C@@H](C)O1,0
C[C@H]1OC=C=C[C@@H]2NN1C2=O,136 ± 3
C#C[C@@H]1OC2=CNN2[C@@H](C)O1,226 ± 3
C#C[C@@H]1OC2=[N+]([N-]C2)[C@@H](C)O1,313 ± 3

---

isomer,energy
CCC(C=O)=C(C)C,0
C=C(C)C(C=O)CC,19 ± 1
C=C(C)/C(=C/O)CC,35 ± 1
CCC1=C(C)CC1O,69 ± 1

---

isomer,energy
CCC1COCNS1,0
C=C(CC)SNCO,41 ± 2
C=NSC(CC)CO,44 ± 2
CCC1COC[NH+]1[S-],77 ± 2

---

isomer,energy
C=CCCC(C)OS(C)(=O)=O,0
CC(CC1CC1)OS(C)(=O)=O,24 ± 3
C=S(=O)(O)OC(C)CC1CC1,227 ± 3

---

isomer,energy
C[C@@H]1C[C@H](S)N(S)[C@H]1C,0
CC(C)C(C)N(S)C=S,17 ± 3
C=C[C@H](C)C[C@H](S)NS,95 ± 3
CC1CC([S-])[NH+](S)C1C,112 ± 3